Substituent effects on [R]CBr with silane, calculated (gas phase, no zero-point energy; relative to separate molecules; closed-shell steps only; lowest routes found; from a machine-learned potential)

R = difluoromethyl: FC(F)CBr.[SiH4] → CC(F)F.[SiH3]Br

barrier, kcal/mol
COCCBr.[SiH4] → CCOC.[SiH3]Br: 67.2 ± 0.5
ClCCBr.[SiH4] → CCCl.[SiH3]Br: 67.3 ± 0.4
CC(C)CBr.[SiH4] → CC(C)C.[SiH3]Br: 69.8 ± 0.4
FC(F)CBr.[SiH4] → CC(F)F.[SiH3]Br: 70.2 ± 0.5
CCCBr.[SiH4] → CCC.[SiH3]Br: 66.8 ± 0.4
OB(O)CBr.[SiH4] → CB(O)O.[SiH3]Br: 67.7 ± 0.6
CN(C)CBr.[SiH4] → CN(C)C.[SiH3]Br: 30.0 ± 0.5
CC(C)(C)CBr.[SiH4] → CC(C)(C)C.[SiH3]Br: 66.2 ± 0.5
OCBr.[SiH4] → CO.[SiH3]Br: 48.8 ± 0.3
SCBr.[SiH4] → CS.[SiH3]Br: 52.5 ± 0.3
BrCC1CCC1.[SiH4] → CC1CCC1.[SiH3]Br: 65.0 ± 0.6
CBr.[SiH4] → C.[SiH3]Br: 70.5 ± 0.4
BrCBr.[SiH4] → CBr.[SiH3]Br: 66.5 ± 2.0